Calculated start, saddle point and product (gas phase, electronic energies; machine-learned potential, ±3 kJ/mol)

CC(Br)CN1BS1 → CC(Br)C/N=B/S

Start (Å)
C -1.22 0.85 -1.51
C -0.40 0.86 -0.24
Br -1.44 1.68 1.20
C 0.02 -0.54 0.17
N 0.86 -0.55 1.34
B 1.75 -1.48 1.84
S 2.67 -0.11 1.15
H -1.53 1.86 -1.78
H -2.11 0.24 -1.40
H -0.61 0.44 -2.32
H 0.48 1.49 -0.33
H 0.54 -0.99 -0.68
H -0.87 -1.14 0.40
H 1.83 -2.53 2.35

Saddle point (Å), 126 kJ/mol above the start
C -1.53 0.88 -1.37
C -0.55 0.92 -0.22
Br -1.50 1.30 1.45
C 0.21 -0.38 -0.07
N 1.25 -0.33 0.89
B 1.98 -1.26 1.61
S 3.73 -1.59 1.65
H -2.08 1.81 -1.45
H -2.25 0.07 -1.23
H -1.00 0.71 -2.30
H 0.15 1.74 -0.32
H 0.64 -0.65 -1.05
H -0.49 -1.19 0.18
H 1.39 -1.93 2.41

Product (Å), -131 kJ/mol from the start
C -1.42 1.18 -1.44
C -0.46 0.84 -0.32
Br -1.36 1.11 1.40
C 0.05 -0.59 -0.41
N 1.00 -0.91 0.56
B 1.79 -1.12 1.50
S 2.98 -1.38 2.79
H -1.77 2.20 -1.36
H -2.28 0.52 -1.42
H -0.91 1.06 -2.40
H 0.38 1.53 -0.29
H 0.47 -0.71 -1.41
H -0.81 -1.27 -0.34
H 2.28 -2.36 3.37

Changing bonds at start, saddle and product (Å; atoms numbered as listed): N5-S7 1.87, 2.89, 3.01; B6-H14 1.18, 1.20, 2.30; S7-H14 2.83, 2.49, 1.34


C/N=C1/C(C)=COC1C → C/C(C=O)=C1/C(C)N1C ([1,5] shift of a group)

Start (Å)
C 1.94 -0.10 -1.52
N 1.34 -0.65 -0.32
C 0.13 -0.34 -0.04
C -0.60 -0.86 1.10
C -0.03 -1.77 2.13
C -1.86 -0.40 0.99
O -2.09 0.40 -0.08
C -0.84 0.58 -0.77
C -0.45 2.04 -0.69
H 1.22 0.19 -2.29
H 2.54 0.77 -1.27
H 2.61 -0.85 -1.95
H 0.37 -2.67 1.66
H -0.78 -2.06 2.86
H 0.80 -1.29 2.65
H -2.72 -0.58 1.61
H -0.99 0.27 -1.80
H 0.47 2.23 -1.24
H -1.25 2.66 -1.10
H -0.29 2.32 0.36

Saddle point (Å), 257 kJ/mol above the start
C 1.79 -0.52 -1.80
N 1.37 -0.34 -0.42
C 0.09 -0.26 -0.04
C -0.62 -0.73 1.04
C -0.10 -1.71 2.03
C -1.97 -0.28 0.99
O -2.40 0.56 0.17
C -0.35 0.84 -0.83
C -0.27 2.24 -0.34
H 0.98 -0.76 -2.49
H 2.32 0.36 -2.17
H 2.50 -1.35 -1.81
H 0.36 -2.58 1.55
H -0.91 -2.08 2.67
H 0.65 -1.27 2.68
H -2.68 -0.74 1.69
H -0.46 0.70 -1.90
H 0.60 2.75 -0.77
H -1.16 2.78 -0.67
H -0.22 2.27 0.74

Product (Å), 123 kJ/mol from the start
C 1.94 -0.52 -1.14
N 1.21 0.37 -0.25
C -0.09 0.06 0.08
C -0.85 -0.83 0.72
C -0.28 -2.00 1.46
C -2.31 -0.63 0.73
O -2.90 0.26 0.15
C 0.08 1.19 -0.80
C -0.04 2.61 -0.34
H 1.30 -0.92 -1.93
H 2.77 0.03 -1.59
H 2.34 -1.35 -0.56
H -0.52 -2.95 0.97
H -0.67 -2.05 2.48
H 0.81 -1.93 1.52
H -2.87 -1.36 1.33
H -0.17 1.00 -1.84
H 0.58 3.27 -0.95
H -1.08 2.93 -0.42
H 0.27 2.69 0.70

Bond lengths, start to saddle to product (Å; atoms in order): O7-C8 1.44, 2.30, 3.26; N2-C8 2.54, 2.12, 1.50


C=CC(C)(O)CNCC → C/C=C(/C)O.C=NCC

Start (Å)
C 0.28 -0.67 2.52
C -0.01 0.31 1.66
C -1.15 0.27 0.67
C -2.31 1.09 1.21
O -1.66 -1.05 0.51
C -0.75 0.83 -0.71
N 0.11 0.03 -1.55
C 1.50 -0.12 -1.15
C 2.26 -0.89 -2.21
H -0.30 -1.58 2.55
H 1.09 -0.57 3.22
H 0.57 1.22 1.66
H -2.02 2.13 1.34
H -2.62 0.69 2.18
H -3.15 1.05 0.52
H -0.92 -1.62 0.31
H -1.68 1.00 -1.26
H -0.28 1.81 -0.57
H -0.32 -0.87 -1.74
H 1.91 0.88 -1.05
H 1.63 -0.61 -0.18
H 3.31 -0.99 -1.95
H 2.18 -0.39 -3.18
H 1.84 -1.89 -2.33

Saddle point (Å), 202 kJ/mol above the start
C 0.29 -1.42 1.02
C -0.37 -0.28 1.50
C -1.60 0.11 0.99
C -2.36 1.31 1.45
O -2.46 -0.82 0.44
C -0.67 0.78 -0.85
N 0.28 -0.09 -1.24
C 1.65 0.43 -1.15
C 2.64 -0.62 -1.59
H -0.28 -2.33 0.84
H 1.29 -1.62 1.39
H 0.20 0.50 1.99
H -1.69 2.03 1.92
H -3.12 1.00 2.17
H -2.87 1.78 0.61
H -1.95 -1.59 0.15
H -1.67 0.64 -1.23
H -0.38 1.80 -0.58
H 0.34 -0.96 -0.34
H 1.72 1.31 -1.79
H 1.87 0.77 -0.12
H 3.66 -0.24 -1.56
H 2.41 -0.95 -2.60
H 2.58 -1.50 -0.94

Product (Å), 41 kJ/mol from the start
C 0.40 -1.49 1.32
C -0.28 -0.29 1.92
C -1.54 0.05 1.66
C -2.26 1.22 2.23
O -2.35 -0.66 0.81
C -0.73 0.67 -1.69
N 0.21 0.32 -2.47
C 1.55 0.72 -2.10
C 2.47 -0.48 -2.06
H 0.04 -2.42 1.76
H 1.47 -1.44 1.47
H 0.27 0.33 2.62
H -1.61 1.79 2.89
H -3.14 0.90 2.78
H -2.61 1.88 1.42
H -1.86 -1.42 0.49
H -1.75 0.38 -1.93
H -0.57 1.24 -0.78
H 0.23 -1.55 0.24
H 1.90 1.42 -2.86
H 1.56 1.25 -1.13
H 3.50 -0.18 -1.84
H 2.46 -1.00 -3.02
H 2.16 -1.19 -1.29

Changing bonds at start, saddle and product (Å; atoms numbered as listed): C3-C6 1.54, 2.17, 3.51; N7-H19 1.01, 1.26, 3.29; C1-H19 4.30, 1.43, 1.09